Calculated relative energies of isomers, kcal/mol (gas phase, no zero-point energy; best shapes found; from a machine-learned potential)

isomer,energy
CSC=[NH2+],0.0
[NH3+]C1CS1,14.6 ± 0.3
C[NH2+]C=S,22.0 ± 0.3
C[SH+]C=N,34.0 ± 0.3

---

isomer,energy
C=C(C)/C(C=O)=C(/CC)NN,0.0
C=C(C)C(=C/O)/C(=C\C)NN,9.2 ± 0.8
C=C(C)C1=C(NN)[C@@H](C)[C@@H]1O,13.9 ± 0.8